Computed reactions, easiest found (electronic energies, gas phase; relative to the pair in contact; from a machine-learned potential, ±0.6 kcal/mol)

# C#CCOS(C)(=O)=O.[F-]
  [CH-]=C(F)COS(C)(=O)=O   Ea = 9.7 kcal/mol; ΔE +5.7 kcal/mol